Lowest calculated barriers found (electronic energies, gas phase; reactants and products apart; closed-shell steps only; machine-learned potential)

reaction, barrier, reaction energy (kcal/mol)
C=C(NCN)C(C)(C)F -> C=N.CC(=N)C(C)(C)F | 44.8 ± 0.6 | +15.5 ± 0.6
C=C(NCN)C(C)(C)F -> C=C([N-]C[NH3+])C(C)(C)F | 50.6 ± 0.6 | +46.0 ± 0.7
C=C(NCN)C(C)(C)F -> C=NC(=C)C(C)(C)F.N | 51.2 ± 0.6 | +15.9 ± 0.6
C=C(NCN)C(C)(C)F -> C=C(C)C(=C)NCN.F | 54.0 ± 0.7 | +15.1 ± 0.6
C=C(NCN)C(C)(C)F -> C/C(=N/CN)C(C)(C)F | 69.6 ± 0.6 | +1.3 ± 0.6
C=C1CCC1=S.O=C(F)OOP -> C=C1CCC1SPOOC(=O)F | 17.7 ± 0.8 | -34.3 ± 0.8
C=C1CCC1=S.O=C(F)OOP -> OC(F)(CC1=CCC1=S)OOP | 39.7 ± 0.8 | -11.4 ± 0.8
CON(CF)CS -> CO[NH+](CF)C[S-] | 39.9 ± 0.5 | +27.9 ± 0.5
CON(CF)CS -> CO.FC/N=C\S | 60.6 ± 0.5 | -18.3 ± 0.5
CON(CF)CS -> CO.FC/N=C/S | 61.3 ± 0.5 | -21.6 ± 0.5
CON(CF)CS -> CO.F/C=N\CS | 62.8 ± 0.5 | -20.4 ± 0.5
CON(CF)CS -> COCN(S)CF | 64.4 ± 0.7 | -23.6 ± 0.5
C/C(N)=C(/C)Cl.CC(=O)C=N -> CC(=N)[C@@](C)(Cl)[C@H](N)C(C)=O | 25.1 ± 0.8 | -23.5 ± 0.8
C/C(N)=C(/C)Cl.CC(=O)C=N -> CC(=N)[C@@](C)(Cl)[C@@](C)(O)C=N | 27.2 ± 0.8 | -15.6 ± 0.8
BC(=C=NCC)CO -> BC(C#N)CO.C=C | 43.4 ± 0.6 | +12.0 ± 0.6
BC(=C=NCC)CO -> BC#CNCC.C=O | 45.2 ± 0.6 | +29.8 ± 0.6
BC(=C=NCC)CO -> BC=C=NCC.C=O | 67.7 ± 0.6 | +18.1 ± 0.6
BC(=C=NCC)CO -> BC(=C=N)CO.C=C | 70.5 ± 0.6 | +23.6 ± 0.6
C=COC(=O)F.O=NCC(=O)Cl -> C=COC(O)(F)O/N=C/C(=O)Cl | 36.0 ± 0.9 | -18.7 ± 0.8
C[C@@H]1C(=O)C(=O)C[C@H]1CN -> C[C@H]1[C@@H]2CN[C@@]1(O)C(=O)C2 | 57.6 ± 0.7 | -4.5 ± 0.7
CCN1OCC1CO -> C=O.CC/N=C/CO | 37.4 ± 2.1 | -23.9 ± 0.6
CCN1OCC1CO -> CCN1[OH+]C[C-]1CO | 87.3 ± 0.6 | +86.1 ± 0.6
CCN1OCC1CO -> CCN=C(CO)CO | 95.2 ± 0.6 | -41.4 ± 0.6
NC(O)(CO)C(=S)Cl -> N.O=C(CO)C(=S)Cl | 39.5 ± 0.6 | +12.8 ± 0.6
NC(O)(CO)C(=S)Cl -> Cl.NC(=O)CO.[C-]#[S+] | 39.8 ± 0.6 | +32.3 ± 0.6
NC(O)(CO)C(=S)Cl -> Cl.NC1(O)COC1=S | 43.3 ± 0.6 | +15.6 ± 0.6
NC(O)(CO)C(=S)Cl -> N[C@@]1(O)CO[C@]1(S)Cl | 46.6 ± 0.6 | +8.9 ± 0.6
NC(O)(CO)C(=S)Cl -> N=C(CO)C(=S)Cl.O | 54.0 ± 0.6 | +13.6 ± 0.6
NC(O)(CO)C(=S)Cl -> C=O.NC(O)C(=S)Cl | 99.0 ± 0.6 | +23.5 ± 0.6
COC(=C=O)C(S)ON -> CO/C(=C\S)C(=O)ON | 25.4 ± 0.7 | -35.2 ± 0.6
COC(=C=O)C(S)ON -> COC(=C=O)C=S.NO | 38.8 ± 0.7 | +7.1 ± 0.6
COC(=C=O)C(S)ON -> CO[C@@]1(C=O)S[C@@H]1ON | 46.6 ± 2.1 | -15.1 ± 0.6
COC(=C=O)C(S)ON -> COC#CO.NOC=S | 50.7 ± 0.6 | +43.2 ± 0.6
C=CCCC(P)N=C=N -> N=C=NC1CCCCP1 | 54.2 ± 0.7 | -24.2 ± 0.6
C=CCCC(P)N=C=N -> N=C1CCCCC(P)=N1 | 55.0 ± 0.6 | -21.1 ± 0.6
C=CCCC(P)N=C=N -> C=CCCC=P.N=C=N | 57.7 ± 0.7 | +16.8 ± 0.6
C=CCCC(P)N=C=N -> C=CCCC(P)NC#N | 78.7 ± 0.7 | -2.3 ± 0.6
C=C/C=N\N(C)S -> C=C/C=[NH+]\N(C)[S-] | 32.4 ± 0.5 | +20.1 ± 0.5
C=C/C=N\N(C)S -> CN1N=CCCS1 | 47.1 ± 2.1 | -19.8 ± 0.5